Lowest calculated barriers found (electronic energies, gas phase; reactants and products apart; closed-shell steps only; machine-learned potential)

C[Si@@H]1[SiH2]N[C@@H]1CS

| product | barrier (kcal/mol) | reaction energy (kcal/mol) |
|---|---|---|
| C=CN[SiH2][SiH](C)S | 48.4 ± 0.5 | -22.6 ± 0.5 |
| C[Si@H]1C[C@@H](S)N[SiH2]1 | 59.8 ± 0.5 | -16.6 ± 0.5 |
| C[SiH](/C=C/S)[SiH2]N | 65.0 ± 0.5 | -8.3 ± 0.5 |
| C[SiH](/C=C\S)[SiH2]N | 68.4 ± 0.5 | -7.7 ± 0.5 |
| C=S.C[SiH]1CN[SiH2]1 | 70.8 ± 0.5 | 30.0 ± 0.5 |
| C=C1N[SiH2][SiH]1C.S | 70.8 ± 2.1 | 14.4 ± 0.5 |


O=C1[C@H](C2CC2)CC[C@@H]1[N+](=O)[O-]

| product | barrier (kcal/mol) | reaction energy (kcal/mol) |
|---|---|---|
| O=C1/C(=[N+](/[O-])O)CCC1C1CC1 | 56.7 ± 0.9 | 1.7 ± 0.8 |
| O=NO[C@H]1CC[C@@H](C2CC2)C1=O | 61.6 ± 0.9 | 1.6 ± 0.8 |


C=C1NOC1=N.OC#CC=S

| product | barrier (kcal/mol) | reaction energy (kcal/mol) |
|---|---|---|
| C=C1NOC1(N)C(=C=O)C=S | -14.4 ± 0.8 | -52.0 ± 0.8 |
| C=C1NOC12NC(O)=C=CS2 | 10.2 ± 0.8 | -25.8 ± 0.8 |
| C=C(NSC=C=C=O)C(=N)O | 10.6 ± 0.9 | -83.7 ± 0.8 |
| CC1(C(=C=O)C=S)NOC1=N | 15.5 ± 0.8 | -65.3 ± 0.8 |
| N=C1ONC12CSC=C=C2O | 16.7 ± 2.1 | -37.2 ± 0.8 |


NC=S

| product | barrier (kcal/mol) | reaction energy (kcal/mol) |
|---|---|---|
| N=CS | 39.8 ± 0.2 | 11.1 ± 0.2 |
| N=C=S.[H][H] | 90.2 ± 0.3 | 25.1 ± 0.2 |


CC[C@@H]([C@@H](C)O)[C@@H](C)SC

| product | barrier (kcal/mol) | reaction energy (kcal/mol) |
|---|---|---|
| C=C[C@@H](CC)[C@@H](C)O.CS | 69.8 ± 0.7 | 22.0 ± 0.7 |
| C.CC[C@@H](C=O)[C@@H](C)SC | 92.6 ± 0.7 | 10.0 ± 0.7 |
| CC=O.CCCC(C)SC | 93.7 ± 0.7 | 12.4 ± 0.7 |
| C=CO.CCCC(C)SC | 109.0 ± 0.7 | 21.7 ± 0.7 |


C=CC(=N)C(N)CCC

| product | barrier (kcal/mol) | reaction energy (kcal/mol) |
|---|---|---|
| C=C/C(N)=C(\N)CCC | 67.0 ± 0.6 | -0.8 ± 0.6 |
| C=C=C(N)C(N)CCC | 68.7 ± 0.6 | 17.5 ± 0.6 |
| C=CC(=N)/C=C/CC.N | 75.9 ± 0.6 | 13.4 ± 0.6 |


C/N=C(\N)C(=O)C1CN1

| product | barrier (kcal/mol) | reaction energy (kcal/mol) |
|---|---|---|
| C=[NH+]/C=C([O-])/C(N)=N/C | 41.8 ± 0.6 | 4.3 ± 0.6 |


C[C@@]12OCC[C@@H](O1)C2=O

| product | barrier (kcal/mol) | reaction energy (kcal/mol) |
|---|---|---|
| CC(=O)OCCC=C=O | 45.0 ± 2.0 | -18.4 ± 0.4 |
| CC(=C=O)OCCC=O | 53.1 ± 2.0 | 17.3 ± 0.4 |
| C=C1OCCC(O)C1=O | 53.9 ± 0.4 | -9.9 ± 0.4 |
| CC1(O)OCC=CC1=O | 61.6 ± 2.0 | -16.8 ± 0.4 |
| CC1=C(O)C(CC=O)O1 | 68.2 ± 0.4 | 17.2 ± 0.4 |


C=C(O)N(F)Br.N#C[C@@]12N[C@@H]1S2

| product | barrier (kcal/mol) | reaction energy (kcal/mol) |
|---|---|---|
| N=C(CC(=O)N(F)Br)[C@@]12N[C@@H]1S2 | 9.1 ± 0.8 | -33.0 ± 0.9 |


BC[C@H]1C[C@H](CO)C1

| product | barrier (kcal/mol) | reaction energy (kcal/mol) |
|---|---|---|
| B[C@@H]1CC[C@H](CO)C1 | 68.8 ± 0.6 | -17.7 ± 0.6 |
| B/C=C/CC(C)CO | 72.9 ± 0.6 | -10.6 ± 0.6 |
| B/C=C\CC(C)CO | 73.3 ± 0.6 | -8.7 ± 0.6 |
| BCC1CC(=C)C1.O | 73.9 ± 0.6 | 12.5 ± 0.6 |
| BCC1CCC1.C=O | 93.6 ± 0.6 | 19.9 ± 0.6 |


C=CC[C@@H]1CC[C@@H]([SiH3])C1=O

| product | barrier (kcal/mol) | reaction energy (kcal/mol) |
|---|---|---|
| C=CCOC1=CCCC1[SiH3] | 54.1 ± 0.7 | 22.5 ± 0.7 |
| C=CCC1CCC([SiH3])=C1O | 68.3 ± 0.7 | 8.6 ± 0.7 |
| C=C/C=C/CCC([SiH3])C=O | 72.1 ± 0.7 | 19.3 ± 0.7 |
| O=C1[C@@H]2CCC[C@@]1([SiH3])CC2 | 80.6 ± 0.7 | -14.8 ± 0.7 |
| C=CCC(=C=O)CCC[SiH3] | 84.7 ± 0.7 | 24.7 ± 0.7 |


CC#C[C@@H]1CC[C@@H](CCl)C1=O

| product | barrier (kcal/mol) | reaction energy (kcal/mol) |
|---|---|---|
| CC=C=CCCC(=C=O)CCl | 69.4 ± 2.1 | 23.8 ± 0.8 |
| CC1=C=C2CC[C@@H](CCl)[C@@H]2O1 | 70.0 ± 0.8 | 38.2 ± 0.8 |
| CC#CC(C=O)CC/C=C/Cl | 83.7 ± 0.8 | 23.8 ± 0.8 |
| C=CC(CCl)/C(O)=C\C#CC | 85.6 ± 2.1 | 25.4 ± 0.8 |
| CC#C/C=C/CC(C=O)CCl | 89.4 ± 0.8 | 19.7 ± 0.8 |
| C=CC(C#CC)/C(O)=C/CCl | 90.4 ± 2.1 | 28.5 ± 0.8 |
| C=C=C=CC(=O)C(CC)CCl | 100.3 ± 2.1 | 24.9 ± 0.8 |